Loss of acetone: 6 computed examples (gas phase, no zero-point energy; products apart; closed-shell steps only; machine-learned potential, ±2 kJ/mol)

(barrier, reaction energy; kJ/mol)
C#CN(CS)OC(C)C → C=C=NCS.CC(C)=O: 119, -189
C=C(C)OC(C)=N → CC#N.CC(C)=O: 135, -29
C[BH2-][NH+](CC(C)=O)C(C)=O → CBNC(C)=O.CC(C)=O: 318, -114
CC(C)OC1COC1=S → CC(C)=O.SC1=CCO1: 248, 89
CC(C)(O)C(S)CN → CC(C)=O.NCCS: 368, 49
CC(=O)CC(=O)/C=C\C(O)CCO → CC(C)=O.O=C1C=CC(CCO)O1: 273, -28